Computed reactions, easiest found (gas phase, no zero-point energy; products apart; from a machine-learned potential, ±3 kJ/mol)

# C=CN(C(O)CS)N(C)C
- C[C@@H]1SC[C@@H](O)N1N(C)C: Ea = 119 kJ/mol   reaction energy -72 kJ/mol
- C/C=N/N(C)C.O=CCS: Ea = 143 kJ/mol   reaction energy 27 kJ/mol
- C/C=N\C(O)CS.C=NC: Ea = 177 kJ/mol   reaction energy -34 kJ/mol
- C=CNN(C)C.O=CCS: Ea = 196 kJ/mol   reaction energy 59 kJ/mol
- C/C=N\N(C)C.O=CCS: Ea = 205 kJ/mol   reaction energy 30 kJ/mol
- C=CN(/C=C/S)N(C)C.O: Ea = 227 kJ/mol   reaction energy 59 kJ/mol
- C=CNN(C)C.O/C=C/S: Ea = 302 kJ/mol   reaction energy 91 kJ/mol